Calculated barriers for different R in [R][SiH2]Cl with hydrogen bromide (gas phase, electronic energies; reactants and products apart; lowest routes found; from a machine-learned potential, ±0.5 kcal/mol)

R = ethyl: Br.CC[SiH2]Cl → CC[SiH](Cl)Br.[H][H]

| R | barrier (kcal/mol) | reaction energy (kcal/mol) |
|---|---|---|
| methoxycarbonyl | 32 | -18 |
| chloro | 37 | -18 |
| 2-oxopropyl | 31 | -19 |
| trifluoromethoxy | 35 | -19 |
| acetoxy | 32 | -18 |
| carboxymethyl | 31 | -19 |
| methylthio | 34 | -19 |
| dihydroxyboryl | 28 | -17 |
| benzyl | 30 | -20 |
| 4-fluorophenyl | 36 | -20 |
| vinyl | 30 | -20 |
| cyclobutyl | 35 | -21 |
| H | 32 | -18 |
| propargyl | 32 | -19 |
| ethyl | 37 | -20 |
| oxiranyl | 36 | -19 |
| 4-(trifluoromethyl)phenyl | 32 | -20 |
| 4-pyridyl | 32 | -19 |